[4+2] cycloaddition, calculated barrier and reaction energy (gas phase, electronic energies; relative to the pair in contact)

(barrier, reaction energy; kJ/mol)
NCc1ccc(F)cc1.O=[N+]=O>>NCC1=C[C@H]2O[N+](=O)[C@@H]1C=C2F  47 ± 4  -10 ± 4
CC/C=C/C=O.O=[N+]=O>>CCC1C=CO[N+](=O)O1  63 ± 3  29 ± 3
C=CC=O.C=[NH2+]>>C1=COC[NH2+]C1  78 ± 2  -60 ± 2
CC#[O+].NCc1ccc(F)cc1>>CC1=[O+][C@@]2(F)C=C[C@]1(CN)C=C2  81 ± 4  70 ± 4
C=[NH2+].O=C/C=C/C(F)F>>FC(F)C1C=COC[NH2+]1  91 ± 3  -66 ± 3
C=[NH2+].CC(=O)C/C=C/C=O>>CC(=O)CC1C=COC[NH2+]1  96 ± 3  -48 ± 3
C=CC=O.O=[N+]=O>>O=[N+]1OC=CCO1  111 ± 2  51 ± 2
C=C[O-].N#CC/C=C/C=O>>N#CC[C@H]1C=COC[C@H]1[O-]  133 ± 3  -36 ± 3
O=C/C=C/C(=O)O.O=[N+]=O>>O=CC1C=C(O)O[N+](=O)O1  186 ± 3  160 ± 3